Isomers, calculated energies in kcal/mol (electronic energies, gas phase; best shapes found; ±0.6 kcal/mol)

| isomer | energy |
|---|---|
| CC#CC1=CCSC=C1 | 0.0 |
| C=C=C=C1C=CSCC1 | 8.4 |
| C=C=C=C(C=C)CC=S | 32.1 |
| CC#CC1=C=CSCC1 | 34.8 |